Calculated relative energies of isomers, eV (electronic energies, gas phase; best shapes found; ±0.03 eV)

isomer,energy
C=NC(=C)C(=S)C(C)N,0.00
C=C1CN=[S+][C-]1C(C)N,0.41
C=C[C@]1(SN=C)N[C@@H]1C,0.87
C=C=C(SN=C)C(C)N,0.97

isomer,energy
O=C(O)CC(CO)c1ccccc1,0.00
O=C1C[C@H](CO)[C@]2(C=CC=CC2)O1,1.13
O=C(O)C[C@H]1CO[C@H]2C=CC=C[C@H]12,1.31
OC[C@H]1C[C@]2(O)O[C@H]3C=C[C@@H]2C1=C3,2.93